Calculated relative energies of isomers, kcal/mol (gas phase, no zero-point energy; best shapes found; ±0.8 kcal/mol)

C[C@](O)(CO)O[C@@H]1N=CNO1 < C[C@]12CO[C@H](N[C@H](ON)O1)O2 < C[C@@]1(CO)OC=N[C@H](ON)O1
0.0, 2.9, 3.5